Lowest calculated barriers found (gas phase, electronic energies; relative to separate molecules; machine-learned potential, ±0.6 kcal/mol)

**BO/C=N\C.NCC#CBr**

| product | barrier (kcal/mol) | reaction energy (kcal/mol) |
|---|---|---|
| C/N=C\OB/C(=C/Br)CN | 12.2 | -57.4 |
| BOC(N=C)/C(=C/Br)CN | 36.9 | -39.2 |

* * *

**CCOC1(NC)BC1**

| product | barrier (kcal/mol) | reaction energy (kcal/mol) |
|---|---|---|
| C=[BH-]/C(=[NH+]\C)OCC | 3.8 | -22.2 |
| CCOC1=[NH+]C[BH2-]C1 | 33.8 | -37.4 |
| CCOC1([NH2+]C)[BH-]=C1 | 42.3 | 13.2 |